Easiest reactions found, calculated (electronic energies, gas phase; products apart; ±0.03 eV)

product, barrier, reaction energy (eV)

CC1=CC(Cl)=NCB1
CC1BC=NC(Cl)=C1	0.92	0.47
Cc1[bH-]c[nH+]c(Cl)c1	1.68	-0.61
CC1=C=C=NCB1.Cl	3.36	3.35
C=C1BCN=C=C1.Cl	3.55	3.12
C=C1BCNC(Cl)=C1	3.59	0.24
COC(=N)C(O)N(C)O
CNO.COC(=N)C=O	1.72	0.79
CN(O)C=O.CO[C]N	2.03	1.39
C=NC(O)C(=N)OC.O	2.65	-0.89
C/N=C\O.COC(=N)O	2.84	-1.17